Calculated reaction energies (electronic energies, gas phase; reactants and products apart; from a machine-learned potential)

Reactant: O=C=C(CS)CC=O
Product: O=C1OCC=C1CS
Reaction energy: -113 ± 2 kJ/mol

Reactant: O=C=C(CS)CC=O
Product: C=C(CC=O)C(=O)S
Reaction energy: -48 ± 2 kJ/mol

Reactant: O=C=C(CS)CC=O
Product: O=C=C1CSC(O)C1
Reaction energy: -32 ± 2 kJ/mol

Reactant: O=C=C(CS)CC=O
Product: O=C1/C(=C/S)CC1O
Reaction energy: +23 ± 2 kJ/mol

Reactant: O=C=C(CS)CC=O
Product: O=C1OCC/C1=C\S
Reaction energy: -106 ± 2 kJ/mol

Reactant: O=C=C(CS)CC=O
Product: O=C=C(/C=C/O)CS
Reaction energy: +32 ± 2 kJ/mol

Reactant: C#C/C=C1/SC1=N
Product: C#CC=C=S.[C-]#[NH+]
Reaction energy: +79 ± 2 kJ/mol

Reactant: C#C/C=C1/SC1=N
Product: N=C1C=C=CC1=S
Reaction energy: +47 ± 9 kJ/mol

Reactant: C#C/C=C1/SC1=N
Product: C#C/C=C(/S)C#N
Reaction energy: -105 ± 2 kJ/mol

Reactant: CN=C=C(NS)C(=O)Cl
Product: C[NH+]=C=C(N[S-])C(=O)Cl
Reaction energy: +72 ± 3 kJ/mol

Reactant: CN=C=C(NS)C(=O)Cl
Product: CC1=N[SH+]N/C1=C(/[O-])Cl
Reaction energy: +5 ± 3 kJ/mol

Reactant: CN=C=C(NS)C(=O)Cl
Product: C/N=C/C(=N/S)C(=O)Cl
Reaction energy: -39 ± 3 kJ/mol

Reactant: C/C(O)=C1/CO1.C=CSCS
Product: CC(=O)C1(CCSCS)CO1
Reaction energy: -212 ± 3 kJ/mol

Reactant: C/C(O)=C1/CO1.C=CSCS
Product: C[C@]1(O)C(=O)CC[C@@H]1SCS
Reaction energy: -338 ± 3 kJ/mol

Reactant: C/C(O)=C1/CO1.C=CSCS
Product: C/C(OC(C)SCS)=C1/CO1
Reaction energy: -72 ± 3 kJ/mol